Isomers by computed energy, kJ/mol (electronic energies, gas phase; best shapes found)

isomer,energy
C=CC(=C)P(O)C#CCCl,0
C=C=CCC(=C=PO)CCl,45 ± 3
C=CC1=P(O)=C=C(CCl)C1,139 ± 9

isomer,energy
CCB(O)N(S)C=O,0
OB(O)CC/C=N/S,4 ± 2
OB1CCC(O)N1S,8 ± 2
O=CCCB(O)NS,32 ± 2
CCC(O)N(S)B=O,92 ± 2
OB1CCC(O)[NH+]1[S-],113 ± 2
O[BH-]1CCC(O)=[N+]1S,128 ± 2
OBCCC(O)N=S,265 ± 9

isomer,energy
C=C1N=CNCS1,0
C=N/C=N\C(=C)S,109 ± 2
C#C/N=C\NCS,151 ± 2

isomer,energy
CC(C)(O)C1(S)CS1,0
CC(C)(O)C(=S)CS,1 ± 2
CC(C)(O)/C(S)=C\S,23 ± 2